Addition, calculated (gas phase, electronic energies; relative to separate molecules; closed-shell steps only)

barrier in kcal/mol
- FC(=S)C1=CN1.O=C1PC=C1O → [O-]C1=C(O)[C@@H]([C@]2(C(F)=S)C=[NH+]2)P1: 13.9 ± 0.8
- C/C=C(\O)P.C=CC(S)SC → CS[C@@H](S)CC[C@@H](C)C(=O)P: 28.3 ± 0.8
- C=NC(O)=C=S.COC1C=C1C → COC1(C/N=C(/O)C=S)C=C1C: 30.0 ± 2.2
- C=C1OC(F)O1.C[C@@H]1C[C@@H]1N=S → C[C@@H]1C/C1=N\SC[C@H]1O[C@@H](F)O1: 30.8 ± 2.2
- C=C1OC(F)O1.C[C@@H]1C[C@@H]1N=S → C[C@@H]1C/C1=N/S[C@]1(C)O[C@@H](F)O1: 33.8 ± 2.2
- C=C(O)C=C=O.C[C@@H]1[C@H]2C[Si@@H]12 → C/C(O)=C\C(=O)[Si@@]12C[C@@H]1[C@H]2C: 34.8 ± 0.8
- CC1C=CCO1.N#CS/C=C\Br → C[C@@H]1OC=C[C@H]1[C@H](Br)CSC#N: 35.9 ± 0.9
- C=COCCl.CCNOO → CCNOOC(C)OCCl: 41.4 ± 0.7
- N/N=C/NO.NCS/C=C\O → N=N[C@@H](NO)[C@@H](CO)SCN: 49.4 ± 0.8
- C/N=C(\N)CS.C=COC=C → C=COCCN/C(CS)=N\C: 65.9 ± 0.8